Substituent effects on [R]C=CO with hydrogen chloride (addition), computed (gas phase, no zero-point energy; relative to separate molecules; closed-shell steps only; lowest routes found)

R = aminomethyl: Cl.NC/C=C/O → NCC(Cl)CO

| R | barrier (kcal/mol) | reaction energy (kcal/mol) |
|---|---|---|
| aminomethyl | 39.8 ± 0.4 | -18.7 ± 0.4 |
| phenyl | 39.4 ± 0.7 | -14.3 ± 0.7 |
| 2-oxopropyl | 41.0 ± 0.6 | -18.3 ± 0.6 |
| ethynyl | 48.9 ± 0.4 | -10.6 ± 0.4 |
| acetoxy | 32.1 ± 0.6 | -20.3 ± 0.6 |
| methylthio | 29.8 ± 0.5 | -15.7 ± 0.4 |
| methylsulfonyl | 55.3 ± 0.6 | -12.7 ± 0.6 |
| allyl | 41.7 ± 0.5 | -17.4 ± 0.5 |
| tert-butyl | 39.3 ± 0.6 | -16.8 ± 0.6 |
| 2-hydroxyethyl | 42.2 ± 0.5 | -17.2 ± 0.5 |
| H | 49.3 ± 0.3 | -15.5 ± 0.3 |
| mercapto | 36.1 ± 0.4 | -15.1 ± 0.3 |
| cyclopropyl | 33.6 ± 0.5 | -18.2 ± 0.5 |
| ethyl | 40.6 ± 0.4 | -18.1 ± 0.4 |
| 4-aminophenyl | 30.2 ± 0.9 | -15.2 ± 0.8 |